Isomers by computed energy, kcal/mol (electronic energies, gas phase; best shapes found)

isomer,energy
C=C(F)CN/N=C(/C)P,0.0
C=C(F)C/N=N/C(C)P,3.4 ± 0.6
C/C(P)=N/N1CC1(C)F,5.3 ± 0.7
C=C(F)CNN1PC1C,12.0 ± 0.6

---

isomer,energy
C/C=C(\CO)C(C)=N,0.0
CCC1(CO)N=C1C,21.7 ± 0.6
CC[C@@]12CO[C@]1(C)N2,28.7 ± 0.6

---

isomer,energy
C/N=C(\C[SiH3])C1=NSS1,0.0
C=C1/C(=N\S[SiH3])SN1C,16.8 ± 2.1
C=C(C([SiH3])=[N+]=S)N(C)[S-],42.6 ± 2.1
C=C1N(C)SC1([SiH3])N=S,49.1 ± 2.1

---

isomer,energy
CNC=N,0.0
C/N=C/N,0.3 ± 0.3
C=NCN,12.4 ± 0.3